Calculated reaction energies (gas phase, electronic energies; products apart; ±3 kJ/mol)

C[C@H]1CC=C[C@@]1(Br)C=O
* C[C@H]1C=C[C@H]2[C@@H](O)[C@@]12Br, ΔE +79 kJ/mol
* C=CC/C=C\C(Br)=C/O, ΔE +109 kJ/mol
* C=O.CC1C=CC=C1Br, ΔE +119 kJ/mol

CC(=O)CCC(C=O)S(C)=O
* C[S+]1OC(C)(O)CC/C1=C/[O-], ΔE +94 kJ/mol
* CC(=O)CC/C(=C\[O-])[S+](C)O, ΔE +63 kJ/mol
* CC(=O)CC[CH-][S+](C)OC=O, ΔE +54 kJ/mol
* [CH2-][S+](O)C(C=O)CCC(C)=O, ΔE +123 kJ/mol
* C=C(O)CCC(C=O)S(C)=O, ΔE +52 kJ/mol

C[C@H]1C=CCO[C@@]1(C)P
* C=C/C=C/C.CC(=O)P, ΔE +76 kJ/mol
* CC(=P)C(C)/C=C\CO, ΔE +51 kJ/mol
* C[C@H]1C[C@@H]2CO[C@@]1(C)P2, ΔE -65 kJ/mol
* C/C=C/CCOC(C)=P, ΔE +42 kJ/mol
* CC/C=C\COC(C)=P, ΔE +53 kJ/mol
* C.CC1C=CCOC1=P, ΔE +73 kJ/mol